Calculated reaction energies (electronic energies, gas phase; reactants and products apart; closed-shell steps only; machine-learned potential, ±0.6 kcal/mol)

S=C(Cl)C1C=C1
1. Clc1cccs1; energy change -61 kcal/mol  ([1,3] shift of a group)
2. SC(Cl)=C1C=C1; energy change 11 kcal/mol  ([1,3] hydrogen shift)


CCC1(F)OCN1C#CF
1. C/C=C(/F)OCN=C=CF; energy change -17 kcal/mol
2. C=NC#CF.CCC(=O)F; energy change -7 kcal/mol  (retro-[2+2] cycloaddition)
3. C=O.CC/C(F)=N/C#CF; energy change 7 kcal/mol  (retro-[2+2] cycloaddition)
4. C/C=C1\OCN1C#CF.F; energy change 23 kcal/mol  (loss of hydrogen fluoride)


CC[C@H]1C[C@]1(S)SC
1. CCC1CC1([S-])[SH+]C; energy change 38 kcal/mol  ([1,3] hydrogen shift)
2. CCCCC(=S)SC; energy change -18 kcal/mol
3. CCC(C)C(=S)SC; energy change -20 kcal/mol
4. CCC1C=C1SC.S; energy change 43 kcal/mol  (loss of hydrogen sulfide)
5. CC[C@@H]1S[C@@]1(S)CC; energy change -12 kcal/mol


CC(=S)C(O)Cl
1. C[C@]1(Cl)S[C@@H]1O; energy change 5 kcal/mol
2. CC(=S)C=O.Cl; energy change 12 kcal/mol  (loss of hydrogen chloride)
3. C/C(=C/O)SCl; energy change 4 kcal/mol  ([1,3] shift of a group)
4. C[C@]1(S)O[C@@H]1Cl; energy change 18 kcal/mol
5. C=C(S)C(O)Cl; energy change 7 kcal/mol  ([1,3] hydrogen shift)
6. C[C@]1(O)S[C@@H]1Cl; energy change 5 kcal/mol
7. C/C(S)=C(\O)Cl; energy change 5 kcal/mol  ([1,3] hydrogen shift)
8. C.O=CC(=S)Cl; energy change 19 kcal/mol  (loss of methane)


C=C(C#N)CO.N#CC1CC1
1. C=C(CO)C(=N)N=C=C1CC1; energy change 29 kcal/mol  (addition)
2. C#CCO.N#CC(=N)C1CC1; energy change 35 kcal/mol
3. C#CCO.N#C/N=C/C1CC1; energy change 41 kcal/mol


C=C1C[C@H](F)C[C@](C)(P)C1
1. C=C(C)CC(F)CC(=C)P; energy change 22 kcal/mol
2. C=C1CC=CC(C)(P)C1.F; energy change 14 kcal/mol  (loss of hydrogen fluoride)
3. C=C(CC(C)=P)CC(C)F; energy change 18 kcal/mol


CS[C@]12ON[C@H]1O2
1. CSC(=O)/C=[NH+]\[O-]; energy change -44 kcal/mol
2. C/[S+]=C1/ONC1[O-]; energy change 12 kcal/mol  (ring opening)
3. CSC(=O)OC=N; energy change -88 kcal/mol
4. CSC1(O)C=NO1; energy change -26 kcal/mol


CON=C=NO.CSc1csc(O)n1
1. CO/N=C1\[C@H]2SC(O)=N[C@@]2(SC)N1O; energy change -21 kcal/mol  ([2+2] cycloaddition)
2. CON=C=NOC1(SC)CSC(O)=N1; energy change -7 kcal/mol  (addition)


CC(C)P(C)C1=CC1
1. CCC.CP=C1C=C1; energy change 28 kcal/mol
2. C.CC(C)P=C1C=C1; energy change 26 kcal/mol  (loss of methane)


CO[C@@H]1CC[C@@H]([SiH3])CC1
1. C=O.[SiH3]C1CCCCC1; energy change 13 kcal/mol  (loss of formaldehyde)


CCCOC=O.NC1CN=CS1
1. CCCO[C@H](O)N[C@@H]1CN=CS1; energy change 2 kcal/mol  (addition)
2. CCCO.O=CNC1CN=CS1; energy change 2 kcal/mol


NC(=O)[C@@H]1CC[C@@H](Br)CC1
1. N=C(O)[C@@H]1CC[C@@H](Br)CC1; energy change 12 kcal/mol  ([1,3] hydrogen shift)
2. BrC1CCCCC1.N=C=O; energy change 17 kcal/mol  (loss of isocyanic acid)